Calculated reactions (electronic energies, gas phase; relative to separate molecules; closed-shell steps only; from a machine-learned potential)

From C#COC(=C)C(F)CO
  C#CC(F)CO.C=C=O   barrier 192 ± 3 kJ/mol
  C=C=C(F)CO.C=C=O   barrier 213 ± 3 kJ/mol
  C=C1O[C]COCC1F   barrier 272 ± 3 kJ/mol
  C#CO[C@@]1(C)OC[C@@H]1F   barrier 277 ± 3 kJ/mol
From CCC(Cl)(C#N)C(C)(C)O
  CC(C)=O.CCC(Cl)=C=N   barrier 215 ± 3 kJ/mol
  C=C.CC(C)(O)C(Cl)=C=N   barrier 304 ± 3 kJ/mol
  C=C(C)C(Cl)(C#N)CC.O   barrier 307 ± 3 kJ/mol
  CCC1(Cl)C(=N)OC1(C)C   barrier 329 ± 3 kJ/mol
  CC(C)=O.CCC(Cl)C#N   barrier 361 ± 3 kJ/mol
  CC(C)(O)C1(Cl)[C]NCC1   barrier 371 ± 3 kJ/mol
  C.CCC(Cl)(C#N)C(C)=O   barrier 386 ± 3 kJ/mol
From C#CN(C)C(Cl)=C=N
  C=[C-]/[N+](C)=C(/Cl)C#N   barrier 97 ± 3 kJ/mol
  CC1=CC(=N)C(Cl)=N1   barrier 296 ± 9 kJ/mol
From COC(=O)C(O)OC
  CO.COC(=O)C=O   barrier 212 ± 1 kJ/mol
  CO.COC=O.[C-]#[O+]   barrier 230 ± 1 kJ/mol
  CO.COC(O)=C=O   barrier 372 ± 1 kJ/mol
From CCCC(Cl)(CC)NC
  CCC/C(CC)=[NH+]\C.[Cl-]   barrier 62 ± 3 kJ/mol
  CCC/C(CC)=[NH+]/C.[Cl-]   barrier 73 ± 3 kJ/mol
  CC/C=C(\CC)NC.Cl   barrier 320 ± 3 kJ/mol
  C/C=C(/CCC)[NH2+]C.[Cl-]   barrier 323 ± 3 kJ/mol
  CC/C=C(/Cl)CC.CN   barrier 339 ± 3 kJ/mol
From C=C([O-])c1ccc(N)cc1
  CC(=O)c1[c-]cc(N)cc1   barrier 178 ± 3 kJ/mol
  NC1=CC2CC([O-])=C2C=C1   barrier 196 ± 3 kJ/mol
  NC12C=CC(=C([O-])C1)C=C2   barrier 361 ± 3 kJ/mol
  Nc1ccc(/C=C\[O-])cc1   barrier 435 ± 3 kJ/mol
From Cn1[c-][n+](C)cc1CCl
  C=C1C(Cl)N(C)[C]N1C   barrier 173 ± 3 kJ/mol
  Cc1nc(CCl)cn1C   barrier 248 ± 3 kJ/mol
  Cc1ncc(CCl)n1C   barrier 255 ± 3 kJ/mol
  [C-]#[N+]C(C)(/C=N/C)CCl   barrier 336 ± 3 kJ/mol
  CN1[C][NH+](C)[C-]=C1CCl   barrier 393 ± 3 kJ/mol
From C#COCN.CB(C)N=C=N
  C=C(CB(C)N=C=N)OCN   barrier 257 ± 9 kJ/mol